Addition, calculated reaction energy and barrier (gas phase, electronic energies; relative to separate molecules; closed-shell steps only; machine-learned potential)

reaction energy, barrier in kJ/mol
C/N=C(\F)N=N.CC(CO)NS → C/N=C(\F)[N-][NH2+][C@H](O)[C@H](C)NS: -82 ± 4, 149 ± 9
COC(=O)/C=C/c1ccncc1.P → COC(O)(P)/C=C/c1ccncc1: 34 ± 4, 230 ± 9
CN.COC/C=C/C(=O)OC → CNC(/C=C(\O)OC)COC: 17 ± 3, 67 ± 3
CC/C=C/C(=O)OC.NO → CC/C=C/C(O)(OC)ON: 10 ± 3, 167 ± 3
C=C(C)/C=C/C(=O)OC.N → COC(=O)C/C=C(/C)CN: -27 ± 3, 152 ± 3
O=C(O)O.O=CSC1CC1 → O=C(O)OC(O)SC1CC1: -4 ± 3, 147 ± 3
C#CC/C=C\C(=O)OC.Cl → C#CCC(Cl)/C=C(\O)OC: 29 ± 3, 76 ± 3
COC(=O)/C=C/S.CS → COC(=O)CC(S)SC: -84 ± 3, 189 ± 3
COC(=O)/C=C/[SiH3].N → COC(=O)CC(N)[SiH3]: -49 ± 2, 187 ± 2
C#N.COC(=O)/C=C/c1ccc(Cl)cc1 → COC(=O)C/C=C1/C=CC(Cl)=CC1C#N: 31 ± 5, 224 ± 5
COC(=O)/C=C\CO.F → COC(O)(F)/C=C\CO: 31 ± 3, 145 ± 3
COC(=O)/C=C/c1ccco1.P → COC(=O)C(P)/C=C1\CC=CO1: -7 ± 4, 185 ± 4
COC(=O)/C=C/CC(=O)O.O → COC(=O)/C=C/CC(O)(O)O: 5 ± 2, 171 ± 2
COC(=O)/C=C/Cl.O=P(O)(O)O → COC(=O)C(CCl)OP(=O)(O)O: -57 ± 4, 151 ± 4
CC/C=C/C(=O)OC.P → CC/C=C/C(OC)OP: 14 ± 3, 287 ± 3